Computed reactions, easiest found (gas phase, no zero-point energy; products apart; closed-shell steps only; machine-learned potential, ±0.016 eV)

product, barrier, reaction energy (eV)

Reactions of C=CO/C(C)=C1\CCO1
C=COC1(C)CCC1=O	2.49	-0.83
C=C=C1CCO1.CC=O	2.66	1.00
C=C.CC(=O)C1=CCO1	3.04	0.47
C=C=C(C)OC=C.C=O	3.55	1.12
C=C=C1CCO1.C=CO	3.62	1.40